Loss of hydrogen fluoride, calculated (gas phase, electronic energies; closed-shell steps only; ±0.6 kcal/mol)

barrier in kcal/mol
CC[C@@H]1[C@@H](O)O[C@]1(C)F → C=C1O[C@H](O)[C@H]1CC.F: 51
C[C@@]12C[C@H](F)C[C@@H]1S2 → C[C@@]12C=CC[C@@H]1S2.F: 63
C=NCC(N)(F)NCC → C=NCC(=N)NCC.F: 20
CO/C(=N/N)C(F)S → CO/C(=C\S)N=N.F: 38
FC1N=C1CBr → Br/C=C1C=N/1.F: 66
FC1(C2=CCO2)CC1 → C1=C(C2=CCO2)C1.F: 82
C=C=C(CC)C(F)S → C#C/C(=C\S)CC.F: 64
CCOC(O)(F)C(C)(C)N[SiH3] → CCOC(=O)C(C)(C)N[SiH3].F: 33
O=C/C(F)=C1\COC1F → F.O=C=C(F)C1=COC1: 81
C=NC(C)(C)C(O)(F)COC → C=NC(C)(C)C(=O)COC.F: 48